Computed reactions, easiest found (electronic energies, gas phase; products apart; closed-shell steps only)

reaction, barrier, reaction energy (kcal/mol)
O=C(O/N=C(/F)Cl)C1CC1 >> C/C=C/C(=O)O/N=C(/F)Cl  64 ± 2  -7 ± 1
O=C(O/N=C(/F)Cl)C1CC1 >> O/N=C(/F)Cl.O=C=C1CC1  70 ± 1  46 ± 1
O=C(O/N=C(/F)Cl)C1CC1 >> O=C=CCCO/N=C(/F)Cl  72 ± 1  14 ± 1
O=C(O/N=C(/F)Cl)C1CC1 >> O=C=C1CC1.O=NC(F)Cl  81 ± 1  62 ± 1
O=C(O/N=C(/F)Cl)C1CC1 >> OC(O/N=C(/F)Cl)=C1CC1  81 ± 1  38 ± 1
O=C(O/N=C(/F)Cl)C1CC1 >> O=C=CCC/[N+]([O-])=C(\F)Cl  85 ± 1  24 ± 1
O=C(O/N=C(/F)Cl)C1CC1 >> O=C=CCCC(F)(Cl)N=O  91 ± 1  18 ± 1